Isomers, calculated energies in eV (gas phase, electronic energies; best shapes found; machine-learned potential, ±0.02 eV)

isomer,energy
COCCC=P,0.00
COC/C=C/P,0.08
C=CC(P)OC,0.13

isomer,energy
O=C1COC(=O)C2=C1N2,0.00
O=C1OCC(O)=C2N=C12,0.09
O=C1COC(O)=C2N=C12,0.71